Calculated relative energies of isomers, kcal/mol (gas phase, electronic energies; best shapes found; from a machine-learned potential, ±0.6 kcal/mol)

| isomer | energy |
|---|---|
| N=C(N)C(CO)C(=O)F | 0 |
| N/C(=N/F)C(C=O)CO | 57 |
| N=C(NF)C(C=O)CO | 69 |
| N/C(=N/F)[C@@H]1CO[C@H]1O | 72 |
| N[C@@]1(NF)OC[C@@H]1C=O | 79 |

| isomer | energy |
|---|---|
| C=C1C=C=C(S)CC1 | 0 |
| CC1=CC2=C(CC1)S2 | 1 |
| CC12C=C1C(=S)CC2 | 11 |